Loss of ethane, calculated (electronic energies, gas phase; products apart; closed-shell steps only; from a machine-learned potential)

(reaction energy, barrier; eV)
CC[SiH](CO)SN>>CC.OC[SiH]1NS1  +1.04 ± 0.02  3.06 ± 0.02
CCC(=O)C(=O)N(C)CS>>CC.CN1CSC(=O)C1=O  +0.02 ± 0.03  3.03 ± 0.03
CC[SiH](O)CN>>CC.[O-][SiH]1C[NH2+]1  +1.60 ± 0.02  2.95 ± 0.02
C=CC(C#N)(CO)C(=N)CC>>C=CC(C#N)(C#N)CO.CC  +0.52 ± 0.03  4.45 ± 0.03
CC[SiH](O)CN>>CC.NC[SiH]=O  +1.87 ± 0.02  2.91 ± 0.02
CC[C@@H](O)[C@@](N)(C=O)CF>>CC.NC(C=O)(C=O)CF  +0.70 ± 0.03  4.02 ± 0.03
C=C(C)C(C)C(C)(C)CC>>C=C(C)C(C)C(=C)C.CC  +0.77 ± 0.02  4.78 ± 0.02
CC/C(C)=C/C(C)(O)CC>>CC.CC/C(C)=C/C(C)=O  +0.26 ± 0.02  3.67 ± 0.02
CC/C(C)=C/C(C)(O)CC>>CC.CCC(C)=C=C(C)O  +1.32 ± 0.02  5.05 ± 0.02
C=C(B(O)N=O)C(C)(O)CC>>C=C(B(O)N=O)C(C)=O.CC  +0.47 ± 0.09  3.84 ± 0.09
CCC(C)(S)C=O>>CC.CC(=S)C=O  +0.90 ± 0.02  3.38 ± 0.02
CC[Si@@H](SC)[C@H](C)[SiH3]>>CC.CS/[SiH]=C(\C)[SiH3]  +1.97 ± 0.02  3.71 ± 0.03